Easiest reactions found, calculated (gas phase, electronic energies; products apart; closed-shell steps only)

From CC(=O)Cc1cccc(CC#N)c1

| product | reaction energy (kcal/mol) | barrier (kcal/mol) |
|---|---|---|
| CC(=O)Cc1cccc(C2C=N2)c1 | 41.3 ± 0.9 | 78.9 ± 2.2 |
| C=C=O.Cc1cccc(CC#N)c1 | 27.9 ± 0.9 | 90.1 ± 0.9 |

From N#Cc1cccc(C2CC2)c1

| product | reaction energy (kcal/mol) | barrier (kcal/mol) |
|---|---|---|
| C/C=C/c1cccc(C#N)c1 | -9.1 ± 0.8 | 63.1 ± 2.1 |

From CC(=O)Nc1cccc(C(=O)O)c1

| product | reaction energy (kcal/mol) | barrier (kcal/mol) |
|---|---|---|
| CC(=O)Nc1ccccc1.O=C=O | -1.9 ± 0.9 | 74.7 ± 0.9 |
| C.O=C=Nc1cccc(C(=O)O)c1 | 17.1 ± 0.9 | 84.3 ± 0.9 |
| CC(=O)/N=C1\C=C(C(=O)O)C=CC1 | 36.4 ± 0.9 | 85.7 ± 0.9 |

From Sc1cccc(Cc2ccccc2)c1

| product | reaction energy (kcal/mol) | barrier (kcal/mol) |
|---|---|---|
| Sc1cccc(/C=C2\C=CC=CC2)c1 | 29.5 ± 1.0 | 88.3 ± 1.0 |

From Nc1ccc(-c2cccc(O)c2)cc1

| product | reaction energy (kcal/mol) | barrier (kcal/mol) |
|---|---|---|
| Nc1ccc(C2=CC(=O)CC=C2)cc1 | 17.4 ± 1.0 | 71.3 ± 1.0 |
| N=C1C=CC(c2cccc(O)c2)=CC1 | 27.9 ± 1.0 | 81.2 ± 1.0 |

From CC(C)c1cccc(O)c1

| product | reaction energy (kcal/mol) | barrier (kcal/mol) |
|---|---|---|
| CC(C)C1=CC(=O)CC=C1 | 17.1 ± 0.4 | 71.6 ± 0.4 |
| CC(C)C1=CC=CC(=O)C1 | 17.5 ± 0.4 | 71.9 ± 0.4 |